Retro-[2+2] cycloaddition, calculated barrier and reaction energy (gas phase, electronic energies; products apart; closed-shell steps only; machine-learned potential)

barrier, reaction energy in kcal/mol
CC(C)[C@H]1OC[C@H]1F → C=CF.CC(C)C=O: 69.0 ± 0.6, 6.2 ± 0.6
C#C[C@H]1[C@@H](CC)O[C@H]1F → C#C/C=C\F.CCC=O: 64.6 ± 0.6, 13.6 ± 0.6
C#CCC(=O)CC1CCC1 → C#CCC(=O)CC=C.C=C: 67.1 ± 2.0, 22.5 ± 0.4
C/N=C(\C)OC1(C)CCN1 → C/N=C(\C)OC(C)=N.C=C: 72.8 ± 0.7, 7.2 ± 0.7
COC(=S)O[C@H](N)[C@@H]1CCO1 → C=C.COC(=S)OC(N)C=O: 73.8 ± 0.8, 13.1 ± 0.8
C[C@]1(Cl)CO[C@@]1(N)[C@@](F)(P)Cl → C/C(Cl)=C(\N)C(F)(P)Cl.C=O: 50.7 ± 0.8, 19.9 ± 0.8
C[C@H]1CC[C@@H]1[C@@H]1COCS1 → C/C=C/C1COCS1.C=C: 68.8 ± 2.1, 22.5 ± 0.7
C=C[C@H](F)[C@H]1C=CO1 → C#C.C=CC(F)C=O: 76.5 ± 0.6, 18.3 ± 0.6
NNC1(N)OCO1 → C=O.NNC(N)=O: 15.7 ± 0.5, -15.3 ± 0.5
CN(N)C#C[C@H](F)[C@H]1C=CO1 → C#C.CN(N)C#CC(F)C=O: 76.0 ± 0.8, 18.6 ± 0.8